Computed activation energies (electronic energies, gas phase; from a machine-learned potential)

CC1([SH:1])PNC[PH:2]1>>CC12PNC[PH2:2]1[S:1]2
broken S1-H3; formed S1-P2, P2-H3
activation energy 41 ± 1 kcal/mol

C[C:1]1(S)[PH:2]CN[PH:3]1>>C/[C:1](S)=[P:3]\NC[PH2:2]
broken C1-P2, P3-H4; formed P2-H4
activation energy 58 ± 1 kcal/mol

C[C:1]1([SH:2])PCN[PH:3]1>>C[C:1]1=[P:3]NCP1.[SH2:2]
broken C1-S2, P3-H4; formed S2-H4
activation energy 59 ± 1 kcal/mol

C[C:1]1([SH:2])PNC[PH:3]1>>C[C:1]1=[P:3]CNP1.[SH2:2]
broken C1-S2, P3-H4; formed S2-H4
activation energy 62 ± 1 kcal/mol

C1NP[C:2]([CH3:1])([SH:3])P1>>C1NP[C:2](=[CH2:1])P1.[SH2:3]
broken C1-H4, C2-S3; formed S3-H4
activation energy 71 ± 2 kcal/mol